Computed reactions, easiest found (electronic energies, gas phase; products apart; closed-shell steps only)

product, reaction energy, barrier (kJ/mol)

Start: C/C=C1/CC2CC=C12
C=CC1=CC/C1=C/C	-132 ± 1	98 ± 1  (ring opening)
C=CC1=C2CCC2C1	-24 ± 1	167 ± 1  ([1,5] hydrogen shift)
CCC1=C2C=CC2C1	33 ± 1	247 ± 1  ([1,5] hydrogen shift)
C=C[C@]12C[C@@H]3C[C@H]1[C@@H]32	-65 ± 1	252 ± 8
Start: CCC(O)/C=C([SiH3])\C=C(/O)S
CCC(O)C/C([SiH3])=C\C(=O)S	-52 ± 3	116 ± 3  ([1,5] hydrogen shift)
CCC(O)/C=C(/[SiH3])C=C=S.O	76 ± 3	206 ± 3  (loss of water)
CCC(O)/C=C(/[SiH3])C=C=O.S	75 ± 3	228 ± 3  (loss of hydrogen sulfide)
CC[C@H](O)/C=C(/[SiH3])[C@@H]1S[C@@H]1O	24 ± 3	230 ± 9
CC/C=C/C([SiH3])=C\C(O)(O)S	1 ± 3	244 ± 3  ([1,5] shift of a group)
Start: C=C(C)[C@H]([SiH3])[C@H](C)F
C=C(C)/C=C/C.F[SiH3]	-92 ± 2	128 ± 2
C[C@H](F)[C@H]1[SiH2]C1(C)C	42 ± 2	231 ± 2
C=CF.CC(C)=C[SiH3]	108 ± 2	264 ± 2
CC1(C)C[C@H](F)[C@H]1[SiH3]	15 ± 2	410 ± 2
C[C@H]1CC[C@H](F)[C@H]1[SiH3]	-53 ± 2	467 ± 2
Start: C=C1OC(=C)[C@]2([SiH3])[SiH2][C@H]12
[SiH3]C1=C2CCC(=C[SiH2]1)O2	33 ± 3	165 ± 3  ([3,3] sigmatropic shift)
C=C1OC(=C)C([SiH3])C1=[SiH2]	55 ± 3	182 ± 3
C=C1[O+]=C(C)[C@H]2[SiH-][C@@]12[SiH3]	23 ± 3	227 ± 3  ([1,4] hydrogen shift)
C=C=C([SiH3])[SiH2]C1CC1=O	76 ± 3	262 ± 3
C=C=C[SiH2]C1([SiH3])CC1=O	74 ± 3	281 ± 3
C#C[C@]1([SiH3])[SiH2][C@@H]1C(=C)O	118 ± 3	334 ± 3
C#C[C@H]1[SiH2][C@@]1([SiH3])C(=C)O	122 ± 3	351 ± 3
Start: C/C=N/C(C)=C=O
C=C/N=C(/C)C=O	3 ± 2	280 ± 2  ([1,5] hydrogen shift)
C=C/N=C(/C)[C]O	230 ± 2	315 ± 2  ([1,6] hydrogen shift)
Start: COC(=O)CC(C)(O)S
COC(=O)CC(C)=S.O	61 ± 3	151 ± 3  (loss of water)
C=C(O)OC.CC(=O)S	137 ± 3	183 ± 3
CO[C@]1(O)C[C@](C)(O)S1	92 ± 3	187 ± 3
COC(=O)CC(C)=O.S	49 ± 3	208 ± 3  (loss of hydrogen sulfide)
CC1(O)CC(=O)S1.CO	109 ± 3	218 ± 3  (loss of methanol)
COC(=O)/C=C(\C)S.O	60 ± 3	285 ± 3  (loss of water)
CO/C(O)=C\C(C)(O)S	123 ± 3	311 ± 3  ([1,3] hydrogen shift)
C.COC(=O)CC(O)=S	43 ± 3	367 ± 9  (loss of methane)